Isomers by computed energy, kJ/mol (gas phase, no zero-point energy; best shapes found; machine-learned potential, ±2 kJ/mol)

isomer,energy
C/N=C/N(C)CS,0
CN(C)/C=N/CS,10
CN(C)C/N=C\S,42
C=NC(S)N(C)C,63
CN(C)/C=[NH+]/C[S-],98

isomer,energy
CC1C=C(F)CCO1,0
C=C/C(F)=C\C(C)O,52
C=C/C=C(/F)CCO,52
F[C@@H]1CCO[C@H]2C[C@@H]12,53